Lowest calculated barriers found (gas phase, no zero-point energy; reactants and products apart; closed-shell steps only)

Reactant: C[C@@H]1[C@@H](F)[C@@]1(P)[C@@H](C)O
Product: C[C@H](CF)C(=P)[C@@H](C)O
Barrier: 60 ± 1 kcal/mol
Reaction energy: -7 ± 1 kcal/mol

Reactant: C[C@@H]1[C@@H](F)[C@@]1(P)[C@@H](C)O
Product: C/C=C(/P)[C@H](F)[C@@H](C)O
Barrier: 66 ± 1 kcal/mol
Reaction energy: -7 ± 1 kcal/mol

Reactant: C[C@@H]1[C@@H](F)[C@@]1(P)[C@@H](C)O
Product: C/C=C1\[C@H](C)[C@H]1F.OP
Barrier: 68 ± 1 kcal/mol
Reaction energy: +24 ± 1 kcal/mol

Reactant: C[C@@H]1[C@@H](F)[C@@]1(P)[C@@H](C)O
Product: CC1=C[C@@]1(P)[C@@H](C)O.F
Barrier: 77 ± 1 kcal/mol
Reaction energy: +33 ± 1 kcal/mol

Reactant: C[C@@H]1[C@@H](F)[C@@]1(P)[C@@H](C)O
Product: CC=O.C[C@@H]1[C@@H](F)[C@@H]1P
Barrier: 86 ± 1 kcal/mol
Reaction energy: +16 ± 1 kcal/mol

Reactant: C=C1[C@H](C)NC[C@@H]1Cl
Product: C=C1C=CNC1C.Cl
Barrier: 52 ± 1 kcal/mol
Reaction energy: +10 ± 1 kcal/mol

Reactant: C=C1[C@H](C)NC[C@@H]1Cl
Product: C=C1[C-](Cl)C[NH2+]C1C
Barrier: 66 ± 1 kcal/mol
Reaction energy: +54 ± 1 kcal/mol

Reactant: C=C1[C@H](C)NC[C@@H]1Cl
Product: C=NC(C)/C(C)=C/Cl
Barrier: 74 ± 1 kcal/mol
Reaction energy: +12 ± 1 kcal/mol

Reactant: C=C1[C@H](C)NC[C@@H]1Cl
Product: C=NC(C)/C(C)=C\Cl
Barrier: 80 ± 2 kcal/mol
Reaction energy: +13 ± 1 kcal/mol

Reactant: C=C1[C@H](C)NC[C@@H]1Cl
Product: C/C=C(/C)C(Cl)C=N
Barrier: 83 ± 2 kcal/mol
Reaction energy: +6 ± 1 kcal/mol

Reactant: C=C1[C@H](C)NC[C@@H]1Cl
Product: C[C@@]12C[C@@H]1NC[C@@H]2Cl
Barrier: 84 ± 2 kcal/mol
Reaction energy: +6 ± 1 kcal/mol

Reactant: C=C1[C@H](C)NC[C@@H]1Cl
Product: C[C@@H]1N2C[C@H](Cl)[C@]12C
Barrier: 92 ± 1 kcal/mol
Reaction energy: +27 ± 1 kcal/mol

Reactant: C=C1[C@H](C)NC[C@@H]1Cl
Product: C[C@@H]1N2C[C@H](Cl)[C@@]12C
Barrier: 92 ± 1 kcal/mol
Reaction energy: +27 ± 1 kcal/mol

Reactant: C=C1[C@H](C)NC[C@@H]1Cl
Product: C=C1CCNCC1Cl
Barrier: 119 ± 1 kcal/mol
Reaction energy: -3 ± 1 kcal/mol

Reactant: F[C@@]12C[C@@H]1C=N2.N#COC1=NC1
Product: FC1=N[C@@H]2N=C(OC3=NC3)[C@@H]2C1
Barrier: 33 ± 1 kcal/mol
Reaction energy: -75 ± 1 kcal/mol

Reactant: C[C@@H]1SCN[C@@]1(O)SCO
Product: C=O.CC1SCNC1=S.O
Barrier: 38 ± 1 kcal/mol
Reaction energy: +19 ± 1 kcal/mol

Reactant: C[C@@H]1SCN[C@@]1(O)SCO
Product: CC(SCN)C(=O)SCO
Barrier: 44 ± 1 kcal/mol
Reaction energy: -2 ± 1 kcal/mol

Reactant: C[C@@H]1SCN[C@@]1(O)SCO
Product: C=N[C@@](O)(SCO)[C@H](C)S
Barrier: 51 ± 1 kcal/mol
Reaction energy: +17 ± 1 kcal/mol

Reactant: C[C@@H]1SCN[C@@]1(O)SCO
Product: C=O.C[C@@H]1SCN[C@@]1(O)S
Barrier: 52 ± 1 kcal/mol
Reaction energy: +21 ± 1 kcal/mol

Reactant: C[C@@H]1SCN[C@@]1(O)SCO
Product: CC1SCN=C1SCO.O
Barrier: 54 ± 1 kcal/mol
Reaction energy: +2 ± 1 kcal/mol

Reactant: C/C=C(\C)N(C)C1NN1C
Product: C/C=C(\C)N(C)C(=N)NC
Barrier: 49 ± 2 kcal/mol
Reaction energy: -45 ± 1 kcal/mol

Reactant: C/C=C(\C)N(C)C1NN1C
Product: C=NC(N)N(C)/C(C)=C/C
Barrier: 60 ± 1 kcal/mol
Reaction energy: -28 ± 1 kcal/mol

Reactant: BC(=C=O)OC.ClC1CC=NS1
Product: COC(BN1CCC(Cl)S1)=C=O
Barrier: 15 ± 1 kcal/mol
Reaction energy: -45 ± 1 kcal/mol

Reactant: BC(=C=O)OC.ClC1CC=NS1
Product: B[C@@](C=O)(OC)C1=NS[C@@H](Cl)C1
Barrier: 68 ± 2 kcal/mol
Reaction energy: -13 ± 1 kcal/mol

Reactant: C=C=C(O)C1=NC1
Product: C#C/C(O)=C1/CN1
Barrier: 48 ± 1 kcal/mol
Reaction energy: +8 ± 1 kcal/mol

Reactant: C=C=C(O)C1=NC1
Product: C=C/C(O)=C1C=N\1
Barrier: 73 ± 1 kcal/mol
Reaction energy: -1 ± 1 kcal/mol

Reactant: COC(N)(Cl)CO
Product: COC(=N)CO.Cl
Barrier: 23 ± 1 kcal/mol
Reaction energy: +9 ± 1 kcal/mol

Reactant: COC(N)(Cl)CO
Product: COC(N)(O)CCl
Barrier: 46 ± 1 kcal/mol
Reaction energy: -5 ± 1 kcal/mol

Reactant: COC(N)(Cl)CO
Product: CO.N/C(Cl)=C\O
Barrier: 70 ± 1 kcal/mol
Reaction energy: +22 ± 1 kcal/mol

Reactant: COC(N)(Cl)CO
Product: CO.N=C(Cl)CO
Barrier: 71 ± 1 kcal/mol
Reaction energy: +17 ± 1 kcal/mol

Reactant: C=C(C)C1(N)CCS1
Product: C=C(C)C(=N)CCS
Barrier: 29 ± 1 kcal/mol
Reaction energy: -4 ± 1 kcal/mol

Reactant: C=C(C)C1(N)CCS1
Product: CC(C)=C(N)CC=S
Barrier: 40 ± 1 kcal/mol
Reaction energy: +1 ± 1 kcal/mol

Reactant: C=C(C)C1(N)CCS1
Product: C=C(C)/C(N)=C\CS
Barrier: 49 ± 1 kcal/mol
Reaction energy: +1 ± 1 kcal/mol

Reactant: C=C(C)C1(N)CCS1
Product: C=C(C)C(=N)SCC
Barrier: 95 ± 1 kcal/mol
Reaction energy: -5 ± 1 kcal/mol

Reactant: CC1C=C(F)CS1
Product: C/C=C\C1(F)CS1
Barrier: 64 ± 2 kcal/mol
Reaction energy: +18 ± 1 kcal/mol

Reactant: CC1C=C(F)CS1
Product: C.Fc1ccsc1
Barrier: 80 ± 1 kcal/mol
Reaction energy: +3 ± 1 kcal/mol

Reactant: COC1=C(C)CSC1
Product: C=C(C)C(C=S)OC
Barrier: 62 ± 1 kcal/mol
Reaction energy: +21 ± 1 kcal/mol

Reactant: COC1=C(C)CSC1
Product: CC1(C)CSCC1=O
Barrier: 75 ± 2 kcal/mol
Reaction energy: -23 ± 1 kcal/mol

Reactant: C[Si@@]12C[C@@H]1N2.NC1=CCOC1
Product: C[Si@@]12C[C@@H]1N2[C@]1(N)CCOC1
Barrier: 46 ± 1 kcal/mol
Reaction energy: -18 ± 1 kcal/mol